Calculated reaction energies (electronic energies, gas phase; relative to separate molecules; machine-learned potential, ±0.8 kcal/mol)

Reactions of C#CCNC=S.C[C@H]1[SiH2][C@H]1F
- C#CCN[C]S[SiH2]C(F)CC: ΔE = -22.4 kcal/mol
- C=C(CNC=S)[Si@@H]1[C@@H](F)[C@H]1C: ΔE = -46.8 kcal/mol  (addition)